Computed reactions, easiest found (electronic energies, gas phase; products apart, ions in contact; closed-shell steps only; from a machine-learned potential)

Start: CC[C@@H](CF)[C@@H](C)OC

| product | barrier (kcal/mol) | reaction energy (kcal/mol) |
|---|---|---|
| C=C(CC)C(C)OC.F | 64 ± 1 | 10 ± 1 |
| C=CC(CC)CF.CO | 68 ± 1 | 20 ± 1 |
| CC[C@H]1C[O+](C)[C@@H]1C.[F-] | 81 ± 1 | 57 ± 1 |
| CC[C@H]1C[C@]1(C)OC.F | 83 ± 1 | 18 ± 1 |
| CC/C=C(\C)OC.CF | 95 ± 2 | 21 ± 1 |

Start: N[C@@H]1C[C@]2(SCCl)CN(N1)S2

| product | barrier (kcal/mol) | reaction energy (kcal/mol) |
|---|---|---|
| N[C@@H]1C[C@]([S-])(SCCl)CN=[NH+]1 | 25 ± 2 | 10 ± 1 |
| N=CCC1(SCCl)CN(N)S1 | 59 ± 1 | 11 ± 1 |
| [NH3+][C@@H]1C[C@]([S-])(SCCl)CN=N1 | 62 ± 1 | 21 ± 1 |
| ClCSC12C=CNN(C1)S2.N | 68 ± 1 | 17 ± 1 |
| N[C@@H]1C[C@]2(SCCl)[CH-]N([NH2+]1)S2 | 70 ± 1 | 68 ± 1 |